Partners for OB(O)c1ccc[nH]1: lowest computed barriers found (gas phase, no zero-point energy; reactants and products apart; machine-learned potential, ±0.8 kcal/mol)

- formonitrile oxide → O/N=C\c1ccc(B(O)O)[nH]1 (barrier 18.3 kcal/mol, reaction energy -40.7 kcal/mol)
- formic acid → O=CO[B-](O)(O)C1=[NH+]C=CC1 (barrier 19.4 kcal/mol, reaction energy 6.2 kcal/mol)
- methylborane → CBC1(B(O)O)C=CCN1 (barrier 36.0 kcal/mol, reaction energy -0.5 kcal/mol)
- furan → OB(O)[C@]12C=C[C@H](N1)[C@@H]1C=CO[C@@H]12 (barrier 41.2 kcal/mol, reaction energy 15.7 kcal/mol)
- silane → OB(O[SiH3])c1ccc[nH]1.[H][H] (barrier 41.5 kcal/mol, reaction energy -16.9 kcal/mol)
- cyclopentadiene → OB(O)c1cc(C2C=CCC2)c[nH]1 (barrier 47.5 kcal/mol, reaction energy -20.0 kcal/mol)